Computed reactions and their energies (gas phase, electronic energies; products apart; closed-shell steps only; machine-learned potential, ±0.6 kcal/mol)

**CCN(O)C(C)/N=C/CS**
* C/C=N/O.C/C=N\CCS, ΔE = 9.3 kcal/mol
* C/C=N/C(C)/N=C/CS.O, ΔE = -27.2 kcal/mol
* CC/N=C(C)/N=C/CS.O, ΔE = -29.3 kcal/mol
* C/C=N\CCS.CCN=O, ΔE = 25.1 kcal/mol
* CCN(O)C(C)N/C=C/S, ΔE = 1.2 kcal/mol
* C=C.CC(/N=C/CS)NO, ΔE = 22.4 kcal/mol

**N=C(F)C1CCO1**
* F.N#CC1CCO1, ΔE = 7.0 kcal/mol
* C=CC(=N)F.C=O, ΔE = 8.5 kcal/mol
* C=C.N=C(F)C=O, ΔE = 11.9 kcal/mol
* F.N=C=C1CCO1, ΔE = 37.2 kcal/mol
* N/C(F)=C1\CCO1, ΔE = 13.9 kcal/mol
* C=CC(O)C(=N)F, ΔE = -10.2 kcal/mol

**CB/C=C(\S)CSS**
* C=C(S)CSSBC, ΔE = -15.8 kcal/mol
* C[BH-]1C2C(S)CS[S+]12, ΔE = -12.2 kcal/mol
* CBC=C=CSS.S, ΔE = 34.1 kcal/mol

**CN[C@H]1OC[C@@H](C)[C@@H]1C**
* C/N=C/[C@@H](C)[C@H](C)CO, ΔE = 9.1 kcal/mol
* CN/C=C(\C)C(C)CO, ΔE = 14.6 kcal/mol
* C=C(C)[C@H](C)[C@H](O)NC, ΔE = 9.6 kcal/mol
* CCC(C)CO/C=N\C, ΔE = 15.4 kcal/mol

**CCC#CCN**
* CCC1=[C-]C[NH2+]1, ΔE = 58.3 kcal/mol
* CC=C=[C-]C[NH3+], ΔE = 59.6 kcal/mol
* CC=C=C=CN.[H][H], ΔE = 38.3 kcal/mol
* C#CCC.C=N, ΔE = 24.2 kcal/mol
* CC/C=C1\CN1, ΔE = 9.3 kcal/mol
* C#CCN.C=C, ΔE = 29.7 kcal/mol

**BCC(=C=O)/C=C/C**
* CCC1BCC1=C=O, ΔE = 3.6 kcal/mol
* B[C@H]1C(=O)[C@@H]1/C=C/C, ΔE = 14.0 kcal/mol
* C/C=C/C1=COBC1, ΔE = -54.5 kcal/mol
* CC1BCC(C=O)=C1, ΔE = -26.7 kcal/mol